Lowest calculated barriers found (gas phase, electronic energies; products apart; closed-shell steps only)

reaction, barrier, reaction energy (kcal/mol)
C#C/C=C/C(F)S>>C#C/C=C/C=S.F,45.9 ± 0.5,6.4 ± 0.5
BB(NC)O[C@H]1C[C@@H](NO)O1>>CNBO[C@H]1BC[C@@H](NO)O1,38.7 ± 0.8,-30.0 ± 0.8
BB(NC)O[C@H]1C[C@@H](NO)O1>>BB(NC)OC(C)O/C=N\O,89.3 ± 0.8,-10.5 ± 0.8
C/C(CC(C)O)=N\C=S>>C=C(CC(C)O)/N=C\S,28.6 ± 0.6,4.8 ± 0.6
N[C@]12C=CO[C@H]1NC2>>NC1=C[C@H]2CN[C@@H]1O2,47.2 ± 2.1,-6.7 ± 0.6
N[C@]12C=CO[C@H]1NC2>>NC1(CC=O)C=NC1,70.1 ± 0.6,3.3 ± 0.6
N[C@]12C=CO[C@H]1NC2>>N=C1C=COCNC1,84.1 ± 0.7,-10.7 ± 0.6
OCC/C(O)=N\CO>>O=C(CCO)NCO,31.2 ± 0.6,-17.0 ± 0.6
OCC/C(O)=N\CO>>C=C(O)NCO.C=O,42.2 ± 0.6,30.1 ± 0.6
OCC/C(O)=N\CO>>C=C/C(O)=N\CO.O,66.3 ± 0.6,12.9 ± 0.6
CCN(O)C(C)C(=N)CON>>C/C=N/C(C)C(=N)CON.O,64.6 ± 0.8,-25.9 ± 0.8
CCN(O)C(C)C(=N)CON>>CCN(O)C(C)C(=N)C=O.N,68.6 ± 0.8,-31.8 ± 0.8
C[C@H](Cl)[C@@H](S)[C@@H](P)Cl>>C[C@H](Cl)[C@@H](S)C=P.Cl,53.1 ± 0.6,16.2 ± 0.6
C[C@H](Cl)[C@@H](S)[C@@H](P)Cl>>C=C[C@@H](S)[C@@H](P)Cl.Cl,56.0 ± 0.6,21.5 ± 0.6
C[C@H](Cl)[C@@H](S)[C@@H](P)Cl>>CC(Cl)/C(S)=C\P.Cl,58.8 ± 0.6,15.3 ± 0.6
C[C@H](Cl)[C@@H](S)[C@@H](P)Cl>>C/C(Cl)=C\C(P)Cl.S,75.4 ± 2.1,20.6 ± 0.6
C[C@H](Cl)[C@@H](S)[C@@H](P)Cl>>C[C@H](Cl)[C@H](P)[C@H](S)Cl,77.4 ± 2.1,4.6 ± 0.6
CC(=N)[C@]1(C)CC[C@]1(C)O>>CCC(C)(C(C)=N)C(C)=O,74.9 ± 0.7,-11.4 ± 0.7
CC(=N)[C@]1(C)CC[C@]1(C)O>>C.C[C@@]1(C#N)CC[C@]1(C)O,101.2 ± 0.7,5.7 ± 0.7